Easiest reactions found, calculated (electronic energies, gas phase; reactants and products apart; machine-learned potential, ±0.6 kcal/mol)

Start: COB1CCN(C)C1C

| product | barrier (kcal/mol) | reaction energy (kcal/mol) | kind |
|---|---|---|---|
| C=CN(C)CCBOC | 52.8 | 20.3 |  |
| CO[B-]1=CC[NH+](C)C1C | 54.4 | 34.3 | hydrogen shift |
| C=CN(C)C(C)BOC | 71.7 | 22.6 |  |
| C=CB(CCNC)OC | 83.8 | 13.4 |  |

Start: CC(N)(O)C#N.O=C=C(F)CS

| product | barrier (kcal/mol) | reaction energy (kcal/mol) | kind |
|---|---|---|---|
| CC(N)(O)/C=N/C(=O)/C(F)=C/S | 35.9 | -34.3 | addition |

Start: C1=C[C@@H]2N=N[C@H]12

| product | barrier (kcal/mol) | reaction energy (kcal/mol) | kind |
|---|---|---|---|
| C1=CC=C1.N#N | 12.7 | -23.9 | retro-[2+2] cycloaddition |
| C#C.C1=NN=C1 | 71.5 | 54.7 | retro-[4+2] cycloaddition |